Lowest calculated barriers found (electronic energies, gas phase; relative to the pair in contact; products in contact; closed-shell steps only; machine-learned potential)

Start: CC#[O+].CS(=O)(=O)CC(=O)F

| product | reaction energy (kcal/mol) | barrier (kcal/mol) | kind |
|---|---|---|---|
| CC(=O)F.CS(=O)(=O)CC#[O+] | 16 ± 1 | 21 ± 1 | halogen transfer |

* * *

Start: NCCC(=O)F.[NH4+]

| product | reaction energy (kcal/mol) | barrier (kcal/mol) | kind |
|---|---|---|---|
| N.[NH3+]CCC(=O)F | 1 ± 1 | 2 ± 1 | hydrogen transfer between molecules |
| NCCC([NH3+])(O)F | 10 ± 1 | 45 ± 1 | addition |

* * *

Start: CC(=O)F.[N-]=[N+]=[N-]

| product | reaction energy (kcal/mol) | barrier (kcal/mol) | kind |
|---|---|---|---|
| CC(=O)N=[N+]=[N-].[F-] | 14 ± 1 | 18 ± 1 | substitution at carbon |
| CC1(F)N=N[N-]O1 | 21 ± 1 | 24 ± 1 | [3+2] cycloaddition |
| CC1(F)[N-]N=NO1 | 21 ± 1 | 25 ± 1 | [3+2] cycloaddition |
| CC1(F)[N-]O1.N#N | 26 ± 1 | 48 ± 1 |  |

* * *

Start: C=CCC(=O)F.[N-]=[N+]=[N-]

| product | reaction energy (kcal/mol) | barrier (kcal/mol) | kind |
|---|---|---|---|
| C=C/C=C(/[O-])F.[N-]=[N+]=N | 8 ± 1 | 12 ± 1 | hydrogen transfer between molecules |
| O=C(F)CC1CN=N[N-]1 | -2 ± 1 | 25 ± 1 | [3+2] cycloaddition |
| O=C(F)CC1C[N-]N=N1 | -2 ± 1 | 26 ± 1 | [3+2] cycloaddition |
| C=CCC1(F)[N-]O1.N#N | 25 ± 1 | 48 ± 1 |  |

* * *

Start: CC(=O)OCC(=O)F.[BH4-]

| product | reaction energy (kcal/mol) | barrier (kcal/mol) | kind |
|---|---|---|---|
| F.[BH3-]C(=O)COC(C)=O | -22 ± 1 | 23 ± 1 |  |
| B.CC(=O)F.CC(=O)[O-] | -3 ± 1 | 24 ± 1 |  |
| CC=O.[BH3-]OCC(=O)F | -16 ± 1 | 30 ± 1 |  |
| O=C(F)CO.[BH3-]C(C)=O | -11 ± 1 | 34 ± 1 |  |
| BO[C-](F)COC(C)=O.[H][H] | 33 ± 1 | 78 ± 2 |  |

* * *

Start: C=CCC(=O)F.[BH4-]

| product | reaction energy (kcal/mol) | barrier (kcal/mol) | kind |
|---|---|---|---|
| C=CCC=O.[BH3-]F | -24 ± 1 | 25 ± 1 |  |
| [BH3-]C(O)(F)CC=C | -13 ± 1 | 43 ± 1 | addition |
| B.C=CC.[C-]#[O+].[F-] | 29 ± 1 | 58 ± 1 |  |
| O=C(F)CC1[BH2-]C1.[H][H] | 2 ± 1 | 66 ± 1 |  |
| BO[C-](F)CC=C.[H][H] | 40 ± 1 | 79 ± 2 |  |
| C=CC[BH2-]F.[C-]#[O+].[H][H] | -16 ± 1 | 92 ± 2 | loss of hydrogen |

* * *

Start: CCC(=O)F.[Br-]

| product | reaction energy (kcal/mol) | barrier (kcal/mol) | kind |
|---|---|---|---|
| CCBr.[C-]#[O+].[F-] | 48 ± 1 | 63 ± 1 | loss of fluoride |
| C=C([O-])F.CBr | 48 ± 1 | 84 ± 1 | substitution at carbon |
| CC([O-])(F)CBr | 40 ± 1 | 87 ± 1 |  |

* * *

Start: NC(=O)CC(=O)F.[Br-]

| product | reaction energy (kcal/mol) | barrier (kcal/mol) | kind |
|---|---|---|---|
| C=C([O-])F.NC(=O)Br | 43 ± 1 | 58 ± 1 | substitution at carbon |

* * *

Start: O=C(F)COC(F)(F)F.[Br-]

| product | reaction energy (kcal/mol) | barrier (kcal/mol) | kind |
|---|---|---|---|
| O=C(F)CBr.[O-]C(F)(F)F | 1 ± 1 | 14 ± 1 | substitution at carbon |
| F.[O-]/C(Br)=C\OC(F)(F)F | 20 ± 1 | 38 ± 1 |  |
| F.[O-]/C(F)=C/OC(F)(F)Br | 36 ± 1 | 80 ± 1 |  |

* * *

Start: Cc1ccc(CC(=O)F)cc1.[Br-]

| product | reaction energy (kcal/mol) | barrier (kcal/mol) | kind |
|---|---|---|---|
| Cc1ccc(C([O-])(F)CBr)cc1 | 39 ± 1 | 89 ± 1 |  |

* * *

Start: CC(C)(C)CC(=O)F.[Br-]

| product | reaction energy (kcal/mol) | barrier (kcal/mol) | kind |
|---|---|---|---|
| CC(C)(C)CBr.[C-]#[O+].[F-] | 46 ± 1 | 70 ± 1 | loss of fluoride |
| C=C([O-])F.CC(C)(C)Br | 41 ± 1 | 91 ± 2 | substitution at carbon |

* * *

Start: O=C(F)CB(O)O.[Br-]

| product | reaction energy (kcal/mol) | barrier (kcal/mol) | kind |
|---|---|---|---|
| C=C(O)F.[O-]B(O)Br | 26 ± 1 | 33 ± 1 |  |
| O=[C-]F.OB(O)CBr | 59 ± 1 | 67 ± 1 | substitution at carbon |